Isomers by computed energy, kcal/mol (gas phase, electronic energies; best shapes found)

isomer,energy
NC(/C=C\F)=[P+](/[O-])CF,0
NC(/C=C/F)=[P+](/[O-])CF,0
NC(=C=CF)P(O)CF,6 ± 1

isomer,energy
CNC1=CC=NNC1O,0
C/N=C1/CC=NNC1O,10 ± 1
C/N=C(\C=O)C/C=N\N,20 ± 1
C/N=C(\C=O)CCN=N,26 ± 1

isomer,energy
C=C=C(OC)N(C)[SiH](C)C,0
C=C=C(OC)N(C)C[SiH2]C,33 ± 1
C=C[C-](OC)[N+](=C)C[SiH2]C,42 ± 1

isomer,energy
O=C1CC[C@@]23CCC[C@@]12O3,0
O=C1CCC2=CCCC1O2,6 ± 1
OC1=CC[C@@]23CCC[C@@]12O3,14 ± 1
CCC1=CCCC(=C=O)O1,23 ± 1
OC1=C2CCC=C(CC1)O2,31 ± 1
O[C@@]12CC[C-]3[O+]=C1CC[C@H]32,79 ± 2